Isomers, calculated energies in kcal/mol (gas phase, electronic energies; best shapes found; from a machine-learned potential, ±0.6 kcal/mol)

C=C(C)C1(N)C=C(C)CC1  0.0
CC/C(C)=C1/CC(C)=C1N  15.6
C=C(C)C(N)=C=C(C)CC  22.5

C#CCC(C)(C)C(=O)F  0.0
C#CC/C(C)=C(/F)OC  35.8
CO/C(F)=C(/C)C1C=C1  55.4

CC1(S)CCON1  0.0
CC(=S)CCON  10.1
C=C(S)CCON  14.6
C/C(S)=C\CON  15.0
CC1([S-])CCO[NH2+]1  18.8

CC1=C2C=CSCN2S1  0.0
C=NSC(C)C#CC=S  32.0
CC1SN2CSC=C=C12  38.3

O=C1NC[SiH2]C1=O  0.0
O=C1[SiH2]CN=C1O  8.1
O=C1NC[SiH]=C1O  12.1
O=C=[SiH]CNC=O  14.7
N=C[SiH2]C(=O)C=O  28.6
[O-]C1=C(O)[SiH2]C=[NH+]1  32.8

C#C[C@H]1C(=O)S[C@H]1C  0.0
C=C=CC(=O)SC=C  5.8
C#CC1=C(O)SC1C  15.4